Loss of carbon dioxide, calculated reaction energy and barrier (gas phase, no zero-point energy; products apart; closed-shell steps only; ±0.6 kcal/mol)

(reaction energy, barrier; kcal/mol)
CC(=C=NSN)C(=O)O | CC#CNSN.O=C=O | 12 | 48
COC(C(=O)O)N(C)C | COCN(C)C.O=C=O | -8 | 70
CC(C[SiH3])C(=O)C(=O)O | CC(C=O)C[SiH3].O=C=O | -7 | 78
N=C=C(CS)C(=O)O | N=C=CCS.O=C=O | 0 | 62